Ring opening, calculated (gas phase, electronic energies; closed-shell steps only)

reaction energy in eV
O=CO[C]C1=CC1O → O=COC#C/C=C/O: -2.47 ± 0.01
N#CCC1=CC(F)O1 → N#CCC(=O)/C=C/F: -0.95 ± 0.02
CC[C@H]1C=C(O)[C@@]1(C)Br → CC/C=C\C(O)=C(/C)Br: -0.22 ± 0.03
CN1CC1(O)C(=S)C#N → C=[N+](C)/C(O)=C(/[S-])C#N: -0.33 ± 0.03
CC1(C=S)CN=N1 → C=N/N=C(/C)C=S: -0.53 ± 0.02
O=NN1NO1 → O=N/N=[NH+]\[O-]: -1.76 ± 0.02
CC1=C(CS)C(C(=N)N)O1 → CC(=O)/C(=C\C(=N)N)CS: -0.91 ± 0.03
COC1=C=NC=CC(Cl)C1 → C=C(C#[N+][CH-]/C=C/Cl)OC: 0.49 ± 0.03
O=CO[C]C1=CC1O → O=COC#C/C=C\O: -2.68 ± 0.01
C=C1CC(C)=C1OO → C=C=C(OO)C(=C)C: 0.38 ± 0.01
C[C@H]1CON([C@@H](C)O)S1 → C[C@@H](O)/N=[S+]/[C@@H](C)C[O-]: 1.38 ± 0.09
CC1=C(CS)C(C(=N)N)O1 → CC(=O)/C(=C/C(=N)N)CS: -1.03 ± 0.03